Computed reactions and their energies (gas phase, electronic energies; products apart)

reactant: OC(S)Br
product: Br.O=CS
reaction energy: 4.2 ± 0.4 kcal/mol

reactant: OC(S)Br
product: Br.OC=S
reaction energy: 5.2 ± 0.3 kcal/mol

reactant: OC(S)Br
product: O.S=CBr
reaction energy: 12.6 ± 0.3 kcal/mol

reactant: OC(S)Br
product: O=CBr.S
reaction energy: 6.7 ± 0.3 kcal/mol

reactant: OC(S)Br
product: OC(=S)Br.[H][H]
reaction energy: 23.1 ± 0.3 kcal/mol

* * *

reactant: CC(=N)OCC(C)C
product: C=C(C)C.CC(N)=O
reaction energy: 2.3 ± 0.6 kcal/mol

reactant: CC(=N)OCC(C)C
product: CC(=O)NCC(C)C
reaction energy: -15.7 ± 0.6 kcal/mol

reactant: CC(=N)OCC(C)C
product: CC#N.CC(C)CO
reaction energy: 11.9 ± 0.6 kcal/mol

reactant: CC(=N)OCC(C)C
product: C=C(C)C.CC(=N)O
reaction energy: 12.9 ± 0.6 kcal/mol

reactant: CC(=N)OCC(C)C
product: C=C(N)OCC(C)C
reaction energy: 12.1 ± 0.6 kcal/mol

reactant: CC(=N)OCC(C)C
product: CC(C)[C@@H]1O[C@]1(C)N
reaction energy: 14.4 ± 0.6 kcal/mol

reactant: CC(=N)OCC(C)C
product: C=C=N.CC(C)CO
reaction energy: 39.8 ± 0.6 kcal/mol

reactant: CC(=N)OCC(C)C
product: C[C@@H]1CO[C@](C)(N)C1
reaction energy: -3.3 ± 0.6 kcal/mol

reactant: CC(=N)OCC(C)C
product: CC(C)C=O.CC=N
reaction energy: 21.6 ± 0.6 kcal/mol

reactant: CC(=N)OCC(C)C
product: CC(=N)CC(C)CO
reaction energy: 4.7 ± 0.6 kcal/mol

reactant: CC(=N)OCC(C)C
product: C.CC(C)COC#N
reaction energy: 25.1 ± 0.6 kcal/mol

reactant: CC(=N)OCC(C)C
product: C=O.CC(=N)C(C)C
reaction energy: 25.9 ± 0.6 kcal/mol